Calculated reaction energies (electronic energies, gas phase; products apart, ions in contact; ±0.6 kcal/mol)

From C=CC(SC)SC#N
→ CS/C=C/CN=C=S: ΔE = -6.8 kcal/mol  ([3,3] sigmatropic shift)
→ C=C/C=[S+]/C.N#C[S-]: ΔE = 19.5 kcal/mol  (dissociation)
→ C/C=C/SC#N.C=S: ΔE = 25.1 kcal/mol
→ C=C=CSC.N=C=S: ΔE = 25.0 kcal/mol
→ C=CC=S.CSC#N: ΔE = 16.6 kcal/mol
→ CS[C@@H]1C[C@H]1N=C=S: ΔE = 0.6 kcal/mol


From C=CC([SiH3])SC#N
→ [SiH3]/C=C/CN=C=S: ΔE = -5.2 kcal/mol  ([3,3] sigmatropic shift)
→ [SiH3]/C=C\CN=C=S: ΔE = -2.7 kcal/mol  ([3,3] sigmatropic shift)
→ C=C=C[SiH3].N=C=S: ΔE = 23.1 kcal/mol
→ [SiH3][C@@H]1C[C@H]1N=C=S: ΔE = 1.0 kcal/mol


From C=CC(C=C)SC#N
→ C=C/C=C/CN=C=S: ΔE = -7.8 kcal/mol  ([3,3] sigmatropic shift)
→ C=C/C=C\CN=C=S: ΔE = -6.3 kcal/mol  ([3,3] sigmatropic shift)
→ C=C/C=C/CSC#N: ΔE = -5.7 kcal/mol  ([1,3] shift of a group)
→ C=C=CC=C.N=C=S: ΔE = 23.5 kcal/mol
→ C=C[C@@H]1C[C@H]1N=C=S: ΔE = 1.6 kcal/mol
→ N#CSC1C=CCC1: ΔE = -21.0 kcal/mol
→ N#CS[C@@H]1[C@@H]2CC[C@@H]21: ΔE = 9.8 kcal/mol